Computed reactions, easiest found (gas phase, no zero-point energy; reactants and products apart; closed-shell steps only)

reaction, reaction energy, barrier (kcal/mol)
C=C(NN)C(C)O>>C[C@@H]1O[C@]1(C)NN,8.8 ± 0.5,48.4 ± 0.5
C=C(NN)C(C)O>>C/C(=N/N)C(C)O,-8.1 ± 0.5,58.8 ± 0.5
C=C(NN)C(C)O>>C=CC(=C)NN.O,12.6 ± 0.5,70.0 ± 0.5
C=C(NN)C(C)O>>C.C=C(C=O)NN,14.6 ± 0.5,87.4 ± 0.5
C=C(NN)C(C)O>>C=CNN.CC=O,16.3 ± 0.5,99.2 ± 0.5
C=COC1CN=CCB1C>>CB1C=CN2CCOC1C2,-8.6 ± 0.7,51.4 ± 0.7
C=COC1CN=CCB1C>>C[B-]12CC3CC[O+]1C2C=N3,-13.4 ± 0.7,52.3 ± 0.7
CCN1CN(C#N)C1=O>>C=[N+](CC)/C([O-])=N/C#N,8.1 ± 0.6,33.4 ± 0.7
CCN1CN(C#N)C1=O>>C=NC#N.CCN=C=O,13.1 ± 0.6,41.5 ± 0.7
CCN1CN(C#N)C1=O>>C=C.N#CN1CN=C1O,44.0 ± 0.6,66.9 ± 0.6
C=C=C1SC1(C)Br>>C=C1S/C1=C(\C)Br,-8.9 ± 0.5,29.6 ± 2.1
C=C=C1SC1(C)Br>>C=C1S/C1=C(/C)Br,-8.5 ± 0.5,34.1 ± 2.1
C=C=C1SC1(C)Br>>C=C=C(Br)C(C)=S,-9.6 ± 0.5,39.0 ± 0.5
C=C=C1SC1(C)Br>>Br.C=C=C1SC1=C,26.4 ± 0.5,51.2 ± 0.5
CC1CN1CC#CF>>C=C=CF.CC1=NC1,8.8 ± 0.6,42.6 ± 0.6
CC1CN1CC#CF>>C=C=CF.CC1C=N1,14.0 ± 0.6,44.8 ± 0.6
CC1CN1CC#CF>>C=C=C(F)C(C)N=C,-29.4 ± 0.6,57.6 ± 0.6
CC1CN1CC#CF>>C=CCNCC#CF,-6.8 ± 0.6,67.3 ± 0.6
CO[C@@](C)(F)[C@H](CN)NO>>COC(C)(F)C(=N)CN.O,-27.9 ± 0.7,59.8 ± 0.7
CO[C@@](C)(F)[C@H](CN)NO>>COC(C)(F)CCN.N=O,27.3 ± 2.1,106.8 ± 0.9
CCC1=NO[C@@H](O)C[C@H]1CF>>CC/C(=N/O)C(CF)CC=O,6.8 ± 0.8,46.3 ± 0.8
CCC1=NO[C@@H](O)C[C@H]1CF>>CC/C(=[NH+]/[O-])C(CF)CC=O,15.7 ± 0.8,53.6 ± 0.8
CCC1=NO[C@@H](O)C[C@H]1CF>>CC[C@H](N=O)[C@H](CF)CC=O,24.7 ± 0.8,54.3 ± 0.8
CCC1=NO[C@@H](O)C[C@H]1CF>>CCC(=N)C(CF)CC(=O)O,-43.8 ± 0.8,55.1 ± 2.2
CCC1=NO[C@@H](O)C[C@H]1CF>>C=CO.CC/C(=C\CF)N=O,52.9 ± 0.8,64.3 ± 0.8
CCC1=NO[C@@H](O)C[C@H]1CF>>CC[C@@H](N=O)[C@@H](/C=C\O)CF,33.3 ± 0.8,91.7 ± 0.8
C#C/C=C(\N)SC(C)C[SiH3]>>C#CCC(N)=S.C/C=C\[SiH3],14.1 ± 0.7,41.5 ± 0.7
C#C/C=C(\N)SC(C)C[SiH3]>>C=C=CC(=N)SC(C)C[SiH3],-1.7 ± 0.7,44.2 ± 0.7
C#C/C=C(\N)SC(C)C[SiH3]>>C#CCC(N)=S.C=CC[SiH3],14.4 ± 0.7,44.3 ± 0.7
C#C/C=C(\N)SC(C)C[SiH3]>>C#C[C@@H]1[SiH2]C[C@H](C)S[C@H]1N,-14.0 ± 0.7,51.1 ± 0.8
C#C/C=C(\N)SC(C)C[SiH3]>>C#C/C=C(\[NH-])[SH+]C(C)C[SiH3],52.3 ± 0.7,61.5 ± 0.7
C#C/C=C(\N)SC(C)C[SiH3]>>C#CCC(=N)SC(C)C[SiH3],2.6 ± 0.7,64.8 ± 0.7
C=NC(C)SC>>C/C=N/C.C=S,23.8 ± 0.4,41.4 ± 0.4
C=NC(C)SC>>C#[N+][CH-]C.CS,50.0 ± 0.4,60.4 ± 0.5
C=NC(C)SC>>C=CN=C.CS,22.9 ± 0.4,62.9 ± 0.5
C=NC(C)SC>>[CH2-]/[NH+]=C(/C)SC,27.8 ± 0.4,66.8 ± 0.4
C=NC(C)SC>>C=CSC.C=N,21.7 ± 0.4,70.9 ± 0.4
C=NC(C)SC>>CC1NCCS1,-17.1 ± 0.4,80.7 ± 0.4
CSC1=C(C#N)OC1(F)P>>CS/C(C(=O)C#N)=C(\F)P,-18.7 ± 0.7,24.6 ± 0.7
CSC1=C(C#N)OC1(F)P>>CS/C(C(=O)C#N)=C(/F)P,-17.2 ± 0.7,25.5 ± 0.7
CSC1=C(C#N)OC1(F)P>>CS[C@@]12P[C@]1(F)OC2=C=N,31.8 ± 0.7,73.8 ± 2.1
C=CC(=N)C#N.N#C[C@@H]1C[C@H]1N>>N#CC1=CCC([C@@H]2C[C@H]2N)=NN1,-8.1 ± 0.8,37.8 ± 0.9
C=CC(=N)C#N.N#C[C@@H]1C[C@H]1N>>N#CC(=N)CCN[C@@H]1C[C@H]1C#N,-16.3 ± 0.8,44.6 ± 0.9
C=CC(=N)C#N.N#C[C@@H]1C[C@H]1N>>C=CC(=N)C(=N)N=C=C1CC1N,30.6 ± 0.8,54.5 ± 0.8
CC1C(=O)NC1=O>>CC=C=O.N=C=O,26.9 ± 0.5,47.2 ± 0.5
CC1C(=O)NC1=O>>CC1C(=O)N=C1O,20.0 ± 0.5,65.5 ± 0.5
CC1C(=O)NC1=O>>CCC(=O)N=C=O,-4.4 ± 0.5,106.5 ± 0.5